Lowest calculated barriers found (electronic energies, gas phase; products in contact; ±0.6 kcal/mol)

Start: CS(=O)(=O)C(Cl)CC[O-]
- C=S(=O)([O-])C(Cl)CCO: barrier 2.1 kcal/mol, reaction energy -4.5 kcal/mol  ([1,6] hydrogen shift)
- CS(=O)([O-])=C(Cl)CCO: barrier 8.3 kcal/mol, reaction energy -5.0 kcal/mol  ([1,4] hydrogen shift)
- CS1(=O)([O-])OCCC1Cl: barrier 19.6 kcal/mol, reaction energy 16.4 kcal/mol  (ring closure (ring of 5))
- C=CS(C)(=O)=O.C=O.[Cl-]: barrier 21.2 kcal/mol, reaction energy -18.8 kcal/mol
- CS(=O)(=O)/C=C/CO.[Cl-]: barrier 39.3 kcal/mol, reaction energy -38.5 kcal/mol  (loss of chloride)
- C1CO1.CS(=O)([O-])=CCl: barrier 48.0 kcal/mol, reaction energy 33.1 kcal/mol